Calculated reaction energies (electronic energies, gas phase; reactants and products apart; from a machine-learned potential, ±0.6 kcal/mol)

reactant: CO[C:1](C(C)Cl)=[O:2].[N+](#[CH:3])[O-:4]
product: CO[C@:1]1([C@H](C)Cl)[O:2][CH:3]=N[O:4]1
bonds: formed C1–O4, O2–C3
reaction energy: -26.5 kcal/mol

* * *

reactant: FCC(Cl)[CH3:1].[N+](#[CH:2])[O-:3]
product: FCC(Cl)[CH2:1]/[CH:2]=N\[OH:3]
bonds: broken C1–H4; formed C1–C2, H4–O3
reaction energy: -32.2 kcal/mol

reactant: C[CH:1](Cl)CF.[N+](#[CH:2])[O-:3]
product: C[C:1](Cl)(CF)/[CH:2]=N\[OH:3]
bonds: broken C1–H4; formed C1–C2, H4–O3
reaction energy: -29.6 kcal/mol

reactant: CC(Cl)CF.[N+](#[CH:1])[O-:2]
product: CC(Cl)CF.[N+](#[C-:1])[OH:2]
bonds: broken C1–H3; formed O2–H3
reaction energy: 14.7 kcal/mol

* * *

reactant: ClCC[CH:1]=[CH2:2].[N+](#[CH:3])[O-:4]
product: ClCC[CH:1]1[CH2:2][O:4]N=[CH:3]1
bonds: formed C1–C3, C2–O4
reaction energy: -44.6 kcal/mol

reactant: C=C[CH2:1]CCl.[N+](#[CH:2])[O-:3]
product: C=C[CH:1](CCl)/[CH:2]=N\[OH:3]
bonds: broken C1–H4; formed C1–C2, H4–O3
reaction energy: -32.9 kcal/mol

reactant: ClCC[CH:1]=[CH2:2].[O-][N+]#[CH:3]
product: [O-][N+]#[C:3][CH:1](CCCl)[CH3:2]
bonds: broken C3–H4; formed C1–C3, C2–H4
reaction energy: -29.1 kcal/mol